Easiest reactions found, calculated (electronic energies, gas phase; products apart; closed-shell steps only; ±0.02 eV)

reaction, barrier, reaction energy (eV)
C=CC(O)CCN>>C/C=C\O.C=CN  2.74  0.83
C=CC(O)CCN>>C=C/C=C/CN.O  3.14  0.52
C=CC(O)CCN>>C=CC(O)C=C.N  3.16  0.81
C=CC(O)CCN>>C[C@H]1O[C@@H]1CCN  3.17  0.44
C=CC(O)CCN>>C[C@H]1O[C@H]1CCN  3.19  0.48
C=CC(O)CCN>>C=CC=O.CCN  3.97  0.63
C=CC(O)CCN>>C=C.NCCC=O  4.02  0.74